Computed activation energies (electronic energies, gas phase; relative to separate molecules; closed-shell steps only)

Br.NCF
1. C=[NH2+].F.[Br-]; barrier 34 ± 1 kJ/mol  (loss of bromide)

CC(=O)C/C=C\C=O.O
1. CC(=O)CC(O)/C=C\O; barrier 106 ± 2 kJ/mol  (addition)
2. CC(=O)CCC(O)C=O; barrier 264 ± 2 kJ/mol  (addition)

FC#CC1=CNC1
1. C=C(C#CF)C=N; barrier 125 ± 2 kJ/mol  (ring opening)
2. FC=C=C1C=NC1; barrier 324 ± 2 kJ/mol  ([1,5] hydrogen shift)

CN.N#C/C=C/C=O
1. CNC(C#N)/C=C\O; barrier 50 ± 2 kJ/mol  (addition)
2. CNC(O)/C=C/C#N; barrier 101 ± 2 kJ/mol  (addition)
3. CNC(C=O)CC#N; barrier 136 ± 2 kJ/mol  (addition)

CSN=C(F)F.O=Cc1cnc[nH]1
1. CSN1[C@H]2N=C[C@](C=O)(N2)C1(F)F; barrier 157 ± 4 kJ/mol  ([4+2] cycloaddition)
2. CSNC(F)(F)n1cnc(C=O)c1; barrier 191 ± 4 kJ/mol  (addition)

Cl.NCC1CC1
1. CC(CN)CCl; barrier 205 ± 2 kJ/mol
2. C=CCN.CCl; barrier 227 ± 2 kJ/mol
3. C=C.NCCCl; barrier 230 ± 2 kJ/mol

CC(C)CN.CN
1. CC(C)(C)CN.N; barrier 428 ± 9 kJ/mol

C=CN(C)C.NCc1ccccc1
1. C[C@H]([C@@H]1C=CC=C/C1=C/N)N(C)C; barrier 168 ± 4 kJ/mol  (addition)

C1=CCC=C1.O=C/C=C\C(F)F
1. O=C[C@H]1[C@@H](C(F)F)[C@H]2C=C[C@@H]1C2; barrier 50 ± 4 kJ/mol  ([4+2] cycloaddition)
2. FC(F)[C@H]1C=CO[C@@H]2CC=C[C@@H]21; barrier 92 ± 4 kJ/mol  ([4+2] cycloaddition)
3. O=CC(CC(F)F)C1C=CC=C1; barrier 112 ± 4 kJ/mol  (addition)
4. OC(/C=C\C(F)F)C1C=CC=C1; barrier 113 ± 4 kJ/mol  (addition)
5. O=CCC(C(F)F)C1C=CC=C1; barrier 120 ± 4 kJ/mol  (addition)
6. O/C=C\C(C(F)F)C1C=CC=C1; barrier 194 ± 4 kJ/mol  (addition)

CP(C)/C=C/C=O.[SiH4]
1. CP(C)C/C=C\O[SiH3]; barrier 121 ± 3 kJ/mol  (addition)
2. CP(C)C([SiH3])/C=C\O; barrier 161 ± 3 kJ/mol  (addition)
3. CP(C)/C=C/CO[SiH3]; barrier 161 ± 2 kJ/mol  (addition)
4. CP(C)CC([SiH3])C=O; barrier 221 ± 2 kJ/mol  (addition)
5. CP(C)/C=C/C(=O)[SiH3].[H][H]; barrier 315 ± 3 kJ/mol
6. CP(C)/C([SiH3])=C/C=O.[H][H]; barrier 324 ± 2 kJ/mol

CC(=O)CCN.CNC
1. CN(C)C(C)(O)CCN; barrier 136 ± 3 kJ/mol  (addition)
2. CNCC(C)(O)CCN; barrier 331 ± 3 kJ/mol  (addition)

C=P.CS/C=C\C=O
1. CSC1C=COPC1; barrier 71 ± 2 kJ/mol  ([4+2] cycloaddition)
2. CPC(C=C=O)SC; barrier 115 ± 3 kJ/mol  (addition)
3. C=PC(C=O)CSC; barrier 145 ± 2 kJ/mol  (addition)